Computed reactions and barriers (gas phase, electronic energies; products apart; ±0.03 eV)

reactant: CS/C(=[CH:1]/C)[CH2:2][CH2:3][NH:4]C
product: CSC([CH2:1]C)=[CH2:2].C[N:4]=[CH2:3]
bonds: broken C2-C3, N4-H5; formed C1-H5
reaction energy: +0.82 eV
barrier: 2.16 eV

reactant: CNCC/[C:2](=[CH:1]\C)[S:3]C
product: CNCC[C:2]#[C:1]C.C[SH:3]
bonds: broken C1-H4, C2-S3; formed S3-H4
reaction energy: +1.44 eV
barrier: 3.76 eV

reactant: CS/[C:2](CC[NH:3]C)=[CH:1]/C
product: CS[C:2]1([CH2:1]C)CC[N:3]1C
bonds: broken N3-H4; formed C1-H4, C2-N3
reaction energy: +0.17 eV
barrier: 4.13 eV

reactant: CSC(=C=C=[CH:1]C)[OH:2]
product: CSC(C#C[CH2:1]C)=[O:2]
bonds: broken O2-H3; formed C1-H3
reaction energy: -1.02 eV
barrier: 1.65 eV

reactant: CC=C=[C:1]=C(SC)[OH:2]
product: CC=C=[CH:1]C(SC)=[O:2]
bonds: broken O2-H3; formed C1-H3
reaction energy: -1.20 eV
barrier: 1.72 eV

reactant: C[CH:1]=C=C=C(O)S[CH3:2]
product: C[CH2:1]C#C[C-](O)[S+]=[CH2:2]
bonds: broken C2-H3; formed C1-H3
reaction energy: +1.14 eV
barrier: 2.73 eV